Calculated reactions (gas phase, electronic energies; closed-shell steps only; from a machine-learned potential)

Start: O=NO[C@@H]1CCC[C@@H](CO)C1

| product | barrier (kcal/mol) | kind |
|---|---|---|
| N=O.O=C1CCCC(CO)C1 | 41.1 ± 0.8 |  |
| O=NO.OCC1C=CCCC1 | 69.2 ± 0.8 |  |
| O=CCC(CO)CCCN=O | 71.0 ± 0.8 |  |
| C=O.O=NOC1CCCCC1 | 95.5 ± 0.8 | loss of formaldehyde |


Start: C=CC(CC(=O)O)S/C=C/O

| product | barrier (kcal/mol) | kind |
|---|---|---|
| O=C(O)C/C=C/CC(O)C=S | 25.1 ± 0.8 | [3,3] sigmatropic shift |
| O=C(O)CC1=CCC(O)CS1 | 59.7 ± 0.8 |  |
| C[C@@H]1OC(O)=C[C@H]1S/C=C/O | 76.0 ± 0.8 |  |
| C=CC(=C)S/C=C/O.O=CO | 84.6 ± 0.8 | loss of formic acid |


Start: C=C1PCCS1

| product | barrier (kcal/mol) | kind |
|---|---|---|
| C1CP2CC2S1 | 56.3 ± 2.1 |  |
| C=C1[P-]CC[SH+]1 | 60.8 ± 0.4 | hydrogen shift |
| CC1=PCCS1 | 61.9 ± 0.5 |  |
| C=C.S=C1CP1 | 70.2 ± 0.4 | loss of ethylene |
| C=CPC(C)=S | 81.2 ± 0.4 |  |
| C=PC(=C)SC | 95.7 ± 0.4 |  |


Start: C=C=NC(C)C(O)O

| product | barrier (kcal/mol) | kind |
|---|---|---|
| CC1=N[C@@H](C)[C@H](O)O1 | 40.4 ± 0.6 |  |
| C=CC(O)O.CC#N | 41.1 ± 0.6 |  |
| C=C=NC(C)C=O.O | 46.6 ± 0.6 | loss of water |
| CC#N.CC=C(O)O | 48.5 ± 0.6 |  |
| C=C1N[C@@H](C)[C@H](O)O1 | 64.1 ± 0.6 |  |
| C=C=N/C(C)=C/O.O | 77.2 ± 0.6 | loss of water |
| C=C=NC(C)C(=O)O.[H][H] | 83.0 ± 0.6 | loss of hydrogen |
| C=C=NCC.O=CO | 86.7 ± 0.6 | loss of formic acid |


Start: C=CSC(C=C)C1CCC1

| product | barrier (kcal/mol) | kind |
|---|---|---|
| S=CCC/C=C\C1CCC1 | 30.3 ± 0.7 | [3,3] sigmatropic shift |
| C/C=C/C1CCC1.C=C=S | 45.4 ± 0.7 |  |
| C=C=CC1CCC1.CC=S | 58.4 ± 0.7 |  |
| C1=CCC1.C=CS/C=C/C | 61.9 ± 0.7 |  |


Start: C[C@@]1(Cl)C[C@@H](N)C(=O)N1

| product | barrier (kcal/mol) | kind |
|---|---|---|
| CC1=NC(=O)C(N)C1.Cl | 32.8 ± 0.6 | loss of hydrogen chloride |
| C=C1CC(N)C(=O)N1.Cl | 34.6 ± 0.6 | loss of hydrogen chloride |
| C[C@@]1(Cl)C[C@@H](N)C(O)=N1 | 54.6 ± 0.6 | [1,3] hydrogen shift |
| C[C@@]1(Cl)C[C@H]2N[C@@]2(O)N1 | 67.0 ± 0.6 |  |
| CC1(Cl)CC(N)=C(O)N1 | 84.2 ± 0.7 |  |


Start: C=CC(CC(=O)O)S/C=C\N

| product | barrier (kcal/mol) | kind |
|---|---|---|
| NC(C=S)C/C=C\CC(=O)O | 26.7 ± 0.8 | [3,3] sigmatropic shift |
| C=C/C=C/C(=O)O.NCC=S | 46.3 ± 0.8 |  |
| C=CCCC(=O)O.N=CC=S | 59.0 ± 2.1 |  |
| N/C=C\SC1=CCC(O)(O)C1 | 71.9 ± 0.8 |  |
| N/C=C\SC1CCOC(=O)C1 | 73.1 ± 0.8 |  |
| C=CC(CC(=O)O)SCC=N | 78.0 ± 0.8 |  |
| C=CC(C=C=O)S/C=C\N.O | 80.2 ± 0.8 | loss of water |


Start: C=CC(S)S/C=C/c1ccc(C(F)(F)F)cc1

| product | barrier (kcal/mol) | kind |
|---|---|---|
| FC(F)(F)c1ccc(C(C=S)C/C=C/S)cc1 | 25.6 ± 1.2 | [3,3] sigmatropic shift |
| C=CC=S.FC(F)(F)c1ccc(/C=C/S)cc1 | 45.3 ± 1.2 |  |


Start: N#CCC(=O)Oc1ccccc1

| product | barrier (kcal/mol) | kind |
|---|---|---|
| N#CC=C=O.O=C1C=CC=CC1 | 62.5 ± 0.8 |  |
| N#C/C=C(/O)Oc1ccccc1 | 65.0 ± 0.8 | [1,3] hydrogen shift |
| N#CCC(=O)O.c1ccccc#1 | 76.3 ± 0.8 |  |
| N=C=CC(=O)Oc1ccccc1 | 84.0 ± 0.9 |  |
| N#C[C@@H]1C(=O)OC2=CCC=C[C@@H]21 | 95.3 ± 0.9 |  |


Start: C=CC/C=C\SC(C#N)C=C

| product | barrier (kcal/mol) | kind |
|---|---|---|
| C=CCC(C=S)C/C=C/C#N | 22.5 ± 0.8 | [3,3] sigmatropic shift |
| C=CC=C=NC(C=S)CC=C | 34.2 ± 0.8 | [3,3] sigmatropic shift |


Start: N#C[C@@H]1CCC[C@@H](N=[N+]=[N-])C1

| product | barrier (kcal/mol) | kind |
|---|---|---|
| N#CC1CCCC=NC1.N#N | 42.8 ± 2.1 | loss of nitrogen |


Start: C=CSC(C#N)C=C

| product | barrier (kcal/mol) | kind |
|---|---|---|
| N#C/C=C\CCC=S | 26.3 ± 0.6 | [3,3] sigmatropic shift |
| C=CC=C=NCC=S | 34.6 ± 0.6 | [3,3] sigmatropic shift |
| C/C=C\C#N.C=C=S | 43.3 ± 0.6 |  |
| C=C[C-](C#N)/[S+]=C\C | 43.6 ± 0.6 | [1,4] hydrogen shift |
| C=C=CC#N.CC=S | 57.0 ± 0.6 |  |
| N#CC1=CCCCS1 | 58.7 ± 0.6 |  |